Computed reactions, easiest found (electronic energies, gas phase; relative to separate molecules; ±1.1 kcal/mol)

{
  "reactant": "C=C/C=C/OC.O=C1C=C(C(=O)O)C(=O)N1",
  "reactions_kcal_mol": [
    {
      "product": "CO[C@@H]1C=CC[C@@]2(C=C(C(=O)O)C(=O)N2)O1",
      "barrier": 28.4,
      "reaction_energy": -15.5,
      "type": "[4+2] cycloaddition"
    },
    {
      "product": "CO/C=C/[C@@H]1COC2=C[C@@]1(C(=O)O)C(=O)N2",
      "barrier": 69.8,
      "reaction_energy": 57.5,
      "type": "[4+2] cycloaddition"
    }
  ]
}

{
  "reactant": "C=C/C=C\\OC.O=C1C=C(OC(F)(F)F)C(=O)N1",
  "reactions_kcal_mol": [
    {
      "product": "CO[C@@H]1C=CC[C@@]2(OC(F)(F)F)C(=O)NC(=O)[C@@H]12",
      "barrier": 17.6,
      "reaction_energy": -42.0,
      "type": "[4+2] cycloaddition"
    }
  ]
}

{
  "reactant": "C=CC(=C)OC.N#CCC1=CC(=O)NC1=O",
  "reactions_kcal_mol": [
    {
      "product": "COC1=CC[C@@H]2C(=O)NC(=O)[C@]2(CC#N)C1",
      "barrier": 15.3,
      "reaction_energy": -44.2,
      "type": "[4+2] cycloaddition"
    },
    {
      "product": "C=C(OC)C(C)OC1=NC(=O)C(CC#N)=C1",
      "barrier": 47.4,
      "reaction_energy": 3.4,
      "type": "addition"
    }
  ]
}

{
  "reactant": "C=CC(=C)OC.O=C1C=CC(=O)N1",
  "reactions_kcal_mol": [
    {
      "product": "COC1=CCOC2(C=CC(=O)N2)C1",
      "barrier": 30.8,
      "reaction_energy": -12.9,
      "type": "[4+2] cycloaddition"
    },
    {
      "product": "C=C(CCOC1=NC(=O)C=C1)OC",
      "barrier": 47.3,
      "reaction_energy": 5.1,
      "type": "addition"
    },
    {
      "product": "C=C(OC)[C@@H]1C[C@@H]2C=C(NC2=O)O1",
      "barrier": 61.2,
      "reaction_energy": 51.4,
      "type": "[4+2] cycloaddition"
    }
  ]
}